Loss of hydrogen fluoride, calculated (gas phase, no zero-point energy; products apart; closed-shell steps only)

reaction energy in kcal/mol
- C=C(F)C(C)COCO → C#CC(C)COCO.F: 28.1 ± 0.6
- O=C=C=C1OCC1C(F)F → F.O=C=C=C1OC/C1=C\F: 21.7 ± 0.7
- CC(C)(F)C1=NC1 → CC(C)=C1C=N1.F: 26.3 ± 0.5
- C=C(F)C(C)COCO → C=C=C(C)COCO.F: 26.0 ± 0.6
- C=C1CC(F)N=C1C → C=C1C=CN=C1C.F: 13.5 ± 0.6
- OCC(F)CBr → F.O/C=C/CBr: 10.6 ± 0.4
- C=CC(N)(F)C(C)(C)CS → C=C=C(N)C(C)(C)CS.F: 28.6 ± 0.7
- C/C=C1/CCC1(F)OCBr → C/C=C1/CC=C1OCBr.F: 21.3 ± 0.7
- C/C=C(\O)C(O)(F)N=O → C/C=C(\[O-])C(O)=[N+]=O.F: 37.0 ± 2.1
- CC[C@@](C)(F)C[C@@H](C)CF → C=C(CC)CC(C)CF.F: 17.0 ± 0.7
- CO/C=C\C(C)(C)F → C=C(C)/C=C\OC.F: 14.0 ± 0.6
- C=C(F)/C(C)=C/Cl → C#C/C(C)=C/Cl.F: 28.1 ± 0.5
- CO/C=C\C(C)(C)F → COC=C=C(C)C.F: 26.8 ± 0.6
- CC[C@@](O)(/C=N\S)[C@@H](N)F → CCC(O)(C=N)/C=N\S.F: 14.1 ± 0.7
- CBCC(F)C#CC → C=C=C=CCBC.F: 22.0 ± 0.6